Isomers by computed energy, kcal/mol (gas phase, electronic energies; best shapes found; ±0.7 kcal/mol)

C/C=C\C(=O)C(O)(S)CF  0
CCC1=C(O)C(O)(CF)S1  7
C/C=C\[C@@]1(O)S[C@@]1(O)CF  10
CC=C=C(O)C(O)(S)CF  26

CC(=O)CC(Cl)CCC(F)(F)F  0
C/C(O)=C/C(Cl)CCC(F)(F)F  10
C=C(O)CC(Cl)CCC(F)(F)F  12